Computed reactions, easiest found (gas phase, no zero-point energy; reactants and products apart; closed-shell steps only; from a machine-learned potential)

product, barrier, reaction energy (kcal/mol)

From O=C1CC1OO.ON=C=C=C=S
OO[C@@H]1C[C@@]12OC(=S)C#CN2O	27.9 ± 1.0	14.4 ± 0.9
CC(OO)C(=O)ON=C=C=C=S	33.0 ± 0.8	-55.7 ± 0.9

---

From N[C@@H]1NC(=S)[C@H]2CCCP12
N[C@@H]1N=C(S)[C@H]2CCCP12	42.9 ± 0.7	11.0 ± 0.7
N=CP1CCCC1C(=N)S	51.7 ± 0.7	26.8 ± 0.7
N=CP1CCCC1C(N)=S	61.8 ± 0.7	11.1 ± 0.7
NC1=[NH+][C@H]([S-])[C@H]2CCCP12	71.3 ± 0.8	23.7 ± 0.7

---

From CC/C=C/COC
C=CCCC.C=O	49.1 ± 0.3	9.9 ± 0.3

---

From C[C@@H](N)[C@H]1NOCO[C@@H]1C=O
C[C@@H](N)[C@@H](N)[C@@H](C=O)OC=O	59.4 ± 2.1	-48.4 ± 0.8
C/C(N)=C\NOCO/C=C/O	72.2 ± 0.8	25.9 ± 0.8
C=O.CC(N)C1=COCON1	80.4 ± 0.8	24.8 ± 0.8
C[C@@H](NC=O)[C@@H]1COCON1	87.9 ± 0.8	-15.6 ± 0.8

---

From C=C1OC1N.ClC1=NOCO1
N[C@@H]1C(=O)C[C@]2(Cl)OCON12	15.0 ± 0.8	-55.5 ± 0.8
C=C1OC1N/C(Cl)=N\O.C=O	47.8 ± 0.8	5.8 ± 0.8

---

From C=C/C(CC)=C(\OC)SC
CC/C=C(/CC)C(=O)SC	50.5 ± 2.1	-28.7 ± 0.7

---

From C/C(=C/F)C(N)Cl
C/C(C=N)=C/F.Cl	22.4 ± 0.5	15.0 ± 0.5
CC1=CNC1F.Cl	68.5 ± 0.5	30.4 ± 0.5
C=C(CF)C(N)Cl	78.2 ± 0.5	3.5 ± 0.5
C[C@@]1(CF)N[C@@H]1Cl	85.4 ± 0.5	14.2 ± 0.5
C[C@@]1(CF)N[C@H]1Cl	87.3 ± 0.5	13.5 ± 0.5
C/C=C/F.N=CCl	105.4 ± 0.5	22.1 ± 0.5

---

From C=C(CC(C)OC)OC
C=C(/C=C/C)OC.CO	70.3 ± 0.4	13.4 ± 0.4
C=CCC(=C)OC.CO	74.0 ± 0.4	18.6 ± 0.4
C=C=CC(C)OC.CO	83.6 ± 0.4	32.6 ± 0.4
C=C(CC(C)[OH+][CH2-])OC	85.2 ± 0.4	76.8 ± 0.4
CO[C@@]1(C)CO[C@H](C)C1	89.1 ± 0.4	-16.6 ± 0.4